Computed reactions and their energies (gas phase, electronic energies; products apart; closed-shell steps only; machine-learned potential, ±2 kJ/mol)

**CC(C#N)CCO**

| product | reaction energy (kJ/mol) | kind |
|---|---|---|
| CC1CCOC1=N | -18 |  |
| C=CC(C)C#N.O | 58 | loss of water |
| C=CO.CC=C=N | 203 |  |
| CC1[C]NOCC1 | 297 |  |
| C/C=C\CO.[C-]#[NH+] | 200 |  |
| CC(=C=N)CCO | 117 |  |